[R]C(Cl)CCC (loss of hydrogen chloride): calculated barriers against R (electronic energies, gas phase; products apart; closed-shell steps only; lowest routes found)

R = chloromethyl: CCCC(Cl)CCl → CC/C=C/CCl.Cl

| R | barrier (kcal/mol) | reaction energy (kcal/mol) |
|---|---|---|
| 2-furyl | 47.1 ± 0.8 | 14.2 ± 0.7 |
| 4-chlorophenyl | 51.1 ± 0.9 | 15.7 ± 0.8 |
| tert-butyl | 52.6 ± 0.6 | 18.7 ± 0.6 |
| chloromethyl | 57.5 ± 0.5 | 19.4 ± 0.5 |
| methoxycarbonyl | 59.7 ± 0.6 | 13.5 ± 0.6 |
| H | 60.3 ± 0.3 | 19.1 ± 0.4 |